Calculated reactions, lowest barriers found (gas phase, no zero-point energy; products apart; closed-shell steps only; from a machine-learned potential)

reaction, barrier, reaction energy (kcal/mol)
C=C(C)C(=S)Cc1ccc(N)cc1>>C[C@@]12C[C@H]3C=C(N)[C@@H]1C=C3CC2=S  70.2 ± 0.9  57.8 ± 0.9
C=C(C)C(=S)Cc1ccc(N)cc1>>C=C(C)C(=S)CC1=CCC(=N)C=C1  91.9 ± 0.9  28.4 ± 0.9
OB(O)CC=S>>C=CSB(O)O  36.1 ± 0.5  -6.1 ± 0.4
OB(O)CC=S>>O[B-](O)=CC=[SH+]  52.0 ± 0.4  0.3 ± 0.4
OB(O)CC=S>>OB1CC(O)S1  56.4 ± 0.4  22.4 ± 0.4
OB(O)CC=S>>OB1CC(S)O1  59.0 ± 0.4  14.8 ± 0.4
OB(O)CC=S>>CC=S.O=BO  70.4 ± 0.4  28.0 ± 0.4
CCCC(=S)CC(=O)O>>C=C(S)CCC.O=C=O  30.5 ± 0.6  -3.3 ± 0.6
CCCC(=S)CC(=O)O>>CCC/C(S)=C\C(=O)O  51.3 ± 0.6  -1.6 ± 0.6
CCCC(=S)CC(=O)O>>C=C.C=C(S)CC(=O)O  51.7 ± 0.6  28.7 ± 0.6
CCCC(=S)CC(=O)O>>CCC/C(S)=C/C(=O)O  62.8 ± 0.7  -4.2 ± 0.6
CCCC(=S)CC(=O)O>>CCCC(C)=S.O=C=O  73.1 ± 0.7  -7.3 ± 0.6
CCC(=S)OC(F)(F)F>>CC=C=S.OC(F)(F)F  49.3 ± 0.7  21.7 ± 0.6
CCC(=S)OC(F)(F)F>>CCC(F)=S.O=C(F)F  50.2 ± 0.6  9.2 ± 0.6
CCC(=S)OC(F)(F)F>>CC[C]SOC(F)(F)F  51.3 ± 0.6  36.2 ± 0.6
CCC(=S)OC(F)(F)F>>CCC(=O)SC(F)(F)F  59.5 ± 0.6  -2.2 ± 0.6
CCC(=S)OC(F)(F)F>>C/C=C(/S)OC(F)(F)F  61.6 ± 0.6  9.1 ± 0.6
C=C(C)CC(F)=S>>CC1=CC(F)SC1  55.2 ± 0.5  -13.3 ± 0.5
C=C(C)CC(F)=S>>CC1C=C(F)SC1  60.5 ± 0.6  -7.2 ± 0.5
C=C(C)CC(F)=S>>C=C(C)C=C=S.F  62.0 ± 0.5  16.3 ± 0.5
C=C(C)CC(F)=S>>C=C1CC(F)(S)C1  62.9 ± 0.5  13.3 ± 0.5
C=C(C)CC(F)=S>>C=C1CSC(F)C1  63.2 ± 2.1  -9.3 ± 0.5
C=C(C)CC(F)=S>>C#CC.C=C(F)S  67.0 ± 0.5  46.9 ± 0.5
C=C(C)CC(F)=S>>C=C(F)S.C=C=C  69.2 ± 0.5  48.3 ± 0.5
C=C(C)CC(=S)Oc1ccccc1>>C=C(C)C=C=S.Oc1ccccc1  69.8 ± 1.0  23.6 ± 0.9
C=C(C)CC(=S)Oc1ccccc1>>C#CC.C=C(S)Oc1ccccc1  71.2 ± 0.9  49.8 ± 0.9
C=C(C)CC(=S)Oc1ccccc1>>C=C(C)[C@@H]1C(=S)OC2=CCC=C[C@H]21  99.9 ± 2.2  14.8 ± 0.9
CSCC=S>>C=CS.C=S  39.4 ± 0.3  29.0 ± 0.4
CSCC=S>>CSC1CS1  47.8 ± 0.4  -0.6 ± 0.3
CSCC=S>>CS/C=C/S  50.3 ± 0.4  0.6 ± 0.3
CSCC=S>>C=CSSC  57.1 ± 2.1  -4.0 ± 0.3
CSCC=S>>SC1CSC1  72.1 ± 0.4  -1.4 ± 0.4
S=C(CCl)CBr>>ClCC1(Br)CS1  46.2 ± 0.4  1.4 ± 0.4
S=C(CCl)CBr>>ClC1(CBr)CS1  52.3 ± 0.4  0.6 ± 0.4
S=C(CCl)CBr>>C=C(CBr)SCl  55.6 ± 2.0  5.1 ± 0.4
S=C(CCl)CBr>>S/C(=C/Cl)CBr  57.4 ± 0.4  1.0 ± 0.4
S=C(CCl)CBr>>S/C(=C/Br)CCl  57.6 ± 0.4  2.6 ± 0.4
C=CCCC(=S)c1ccc(C)cc1>>CC1=C[C@@H]2CC=CCC(=S)[C@H]2C=C1  67.0 ± 0.9  18.8 ± 0.9
CC(=O)OC(=S)CCF>>C=C=O.O=C(S)CCF  35.8 ± 0.6  22.8 ± 0.6
CC(=O)OC(=S)CCF>>CC(=O)O.FCC=C=S  38.2 ± 0.6  18.9 ± 0.6
CC(=O)OC(=S)CCF>>C=CC(=S)OC(C)=O.F  59.3 ± 0.6  10.5 ± 0.6
CC(=O)OC(=S)CCF>>CC(=O)CCF.O=C=S  71.7 ± 0.6  -12.4 ± 0.6
CC(=O)OC(=S)CCF>>C=C(O)OC(=S)CCF  77.2 ± 0.6  18.4 ± 0.6
CP(C)C(=S)CCC(=O)O>>CP(C)C1(S)CCC(=O)O1  44.1 ± 0.7  -1.3 ± 0.7
CP(C)C(=S)CCC(=O)O>>CP(C)C1(S)CC=C(O)O1  48.1 ± 0.8  23.6 ± 0.7
CP(C)C(=S)CCC(=O)O>>CP(C)C1CCC(=O)OS1  68.1 ± 0.7  12.9 ± 0.7
CP(C)C(=S)CCC(=O)O>>CCC(=S)P(C)C.O=C=O  79.9 ± 0.7  -3.6 ± 0.7
CP(C)C(=S)CCC(=O)O>>CPC.O=C1CCC(=S)O1  79.9 ± 0.8  17.9 ± 0.7
CP(C)C(=S)CCC(=O)O>>CP(C)C(=S)CC=C=O.O  82.0 ± 0.7  40.6 ± 0.7
CP(C)C(=S)CCC(=O)O>>CCC(=O)OC(=S)P(C)C  90.0 ± 0.7  11.5 ± 0.7
CCC(C)=S>>C/C=C(/C)S  53.3 ± 0.3  2.2 ± 0.3
CCC(C)=S>>C/C=C(\C)S  57.4 ± 0.4  3.7 ± 0.3
CCC(C)=S>>C=C(S)CC  59.7 ± 0.4  4.8 ± 0.4
CCC(C)=S>>CC1(S)CC1  69.2 ± 2.0  11.6 ± 0.3
CCC(C)=S>>C=C.CC=S  71.2 ± 2.0  30.9 ± 0.3
CCC(C)=S>>CC1(C)CS1  71.7 ± 2.0  -0.2 ± 0.3